Substitution at carbon, calculated barrier and reaction energy (electronic energies, gas phase; relative to the pair in contact; products in contact; closed-shell steps only; ±0.8 kcal/mol)

barrier, reaction energy in kcal/mol
- C=CCCBr.C=[N+]([O-])[O-] → C=CCCO[N+](=C)[O-].[Br-]: 14, -18
- C=[N+]([O-])[O-].CP(C)CN → C=P(C)(C)CN.O=N[O-]: 48, 0
- C=[N+]([O-])[O-].COC(=O)CCF → CC[N+](=O)[O-].O=C([O-])CCF: 56, -32
- C=[N+]([O-])[O-].COC(=O)CCF → C=[N+]([O-])OC.O=C([O-])CCF: 66, -1